[1,5] shift of a group: 10 computed examples (electronic energies, gas phase; closed-shell steps only)

(barrier, reaction energy; kcal/mol)
C=N/C=C(/CC)SN → CCC(=S)/C=N\CN: 30.7 ± 0.6, -6.4 ± 0.6
CCCC1=C(N=C=O)C1S → CCCC1=CC/1=N\C(=O)S: 33.8 ± 0.7, 0.0 ± 0.7
CO/C(C)=C(\N=C\O)NO → CC(=O)/C(=N\C(C)O)NO: 48.0 ± 2.1, -20.7 ± 0.7
C=C(O)C=C=NC → CC/C(O)=C\C#N: 48.8 ± 2.1, -34.6 ± 0.5
CC(=O)/C=C(\[O-])CC1CC1 → [CH2-][C@H]1CC(=O)[C@H](C(C)=O)C1: 56.0 ± 0.5, 35.8 ± 0.5
C#C/C=C\C(=O)OCBr → O=C=CC=C=COCBr: 60.4 ± 0.7, 19.1 ± 0.6
C#C/C=C\C(=O)OCCF → O=C=CC=C=COCCF: 61.2 ± 0.8, 21.0 ± 0.7
O=C1CPOC=N1 → O=C/N=C1/CPO1: 65.7 ± 0.5, 18.3 ± 0.5
COCCOC(=O)/C=C\CCO → C=C/C=C(\OCO)OCCOC: 72.8 ± 0.5, 29.7 ± 0.5
C=CC1CBC(=C)C=C1Br → C=CCC1=CC(Br)=CCB1: 82.8 ± 2.1, -3.5 ± 0.7